Easiest reactions found, calculated (gas phase, electronic energies; products apart, ions in contact; closed-shell steps only; machine-learned potential)

CC1(C)[C@H](N)N[C@@H]1O
1. CC(C)(C=O)C(N)N; reaction energy -8.4 ± 0.6 kcal/mol   barrier 40.6 ± 0.6 kcal/mol
2. CC(C)(C=N)C(N)O; reaction energy -7.8 ± 0.6 kcal/mol   barrier 50.0 ± 0.6 kcal/mol
3. CC1(C)C=NC1N.O; reaction energy 18.1 ± 0.6 kcal/mol   barrier 55.6 ± 0.6 kcal/mol  (loss of water)
4. CC1(C)C=NC1O.N; reaction energy 21.4 ± 0.6 kcal/mol   barrier 62.8 ± 0.6 kcal/mol  (loss of ammonia)

CN/C(ON)=C(\F)OC(C)O
1. CC=O.CNC(ON)C(=O)F; reaction energy -10.6 ± 0.8 kcal/mol   barrier 31.3 ± 0.8 kcal/mol  (loss of acetaldehyde)
2. C=CO.CNC(ON)C(=O)F; reaction energy -1.3 ± 0.8 kcal/mol   barrier 39.4 ± 0.8 kcal/mol
3. CC=O.CN/C(ON)=C(/O)F; reaction energy 13.4 ± 0.8 kcal/mol   barrier 48.7 ± 0.8 kcal/mol  (loss of acetaldehyde)
4. CN=C=C(F)OC(C)O.NO; reaction energy 31.8 ± 0.8 kcal/mol   barrier 70.7 ± 0.8 kcal/mol

CC(N)(Cl)C=N
1. CC(=N)C=N.Cl; reaction energy 13.2 ± 0.4 kcal/mol   barrier 21.2 ± 0.5 kcal/mol  (loss of hydrogen chloride)
2. C=C(N)C=N.Cl; reaction energy 16.9 ± 0.4 kcal/mol   barrier 25.4 ± 0.5 kcal/mol  (loss of hydrogen chloride)
3. CC(N)=C=N.Cl; reaction energy 31.6 ± 0.4 kcal/mol   barrier 38.4 ± 0.5 kcal/mol  (loss of hydrogen chloride)
4. CC(=N)C(N)Cl; reaction energy -2.7 ± 0.4 kcal/mol   barrier 46.5 ± 0.5 kcal/mol

CS(=O)CC[Br+]C(C)(C)C
1. C=C[S+](C)O.CC(C)(C)Br; reaction energy -11.7 ± 0.7 kcal/mol   barrier 44.2 ± 0.7 kcal/mol
2. C[Br+]C(C)(C)CCS(C)=O; reaction energy 8.6 ± 0.7 kcal/mol   barrier 109.8 ± 2.8 kcal/mol

NOC1CC=C=NO1
1. C=CC#N.NOC=O; reaction energy -74.1 ± 0.6 kcal/mol   barrier 3.0 ± 0.6 kcal/mol  (retro-[4+2] cycloaddition)

C=NOCC(CCl)SC
1. C=C(CCl)SC.CN=O; reaction energy 26.3 ± 0.6 kcal/mol   barrier 60.2 ± 0.6 kcal/mol
2. C=NOCC(=C)SC.Cl; reaction energy 16.9 ± 0.6 kcal/mol   barrier 63.9 ± 0.6 kcal/mol  (loss of hydrogen chloride)

C1=NC23CC2=C13
1. C=C1C#CC=N1; reaction energy -28.1 ± 0.5 kcal/mol   barrier 9.1 ± 0.4 kcal/mol

CC12CN1C=CC(=O)O2
1. [CH2-][n+]1ccc(=O)oc1C; reaction energy 23.8 ± 0.6 kcal/mol   barrier 40.2 ± 0.6 kcal/mol  (ring opening)
2. CC1=NC=CC(=O)OC1; reaction energy -13.7 ± 0.6 kcal/mol   barrier 55.1 ± 2.1 kcal/mol
3. C=C1CN1/C=C\C(=O)O; reaction energy 19.8 ± 0.6 kcal/mol   barrier 61.3 ± 0.6 kcal/mol